Computed reactions, easiest found (gas phase, no zero-point energy; products apart, ions in contact; machine-learned potential, ±3 kJ/mol)

Start: C=CCC(O)(O)CS(C)=O
→ C=CCC(=O)O.[CH2-][S+](C)O: reaction energy 131 kJ/mol, Ea = 182 kJ/mol
→ C=CCC(=O)CS(C)=O.O: reaction energy 51 kJ/mol, Ea = 188 kJ/mol  (loss of water)
→ C=CC.CS(=O)CC(=O)O: reaction energy 10 kJ/mol, Ea = 195 kJ/mol  (loss of propene)
→ C=CCC(O)(O)[CH-][S+](C)O: reaction energy 129 kJ/mol, Ea = 234 kJ/mol  ([1,3] hydrogen shift)
→ C=CCC(O)(O)C[S+]([CH2-])O: reaction energy 120 kJ/mol, Ea = 240 kJ/mol  ([1,3] hydrogen shift)
→ CC1CC(O)(O)[CH-][S+](C)O1: reaction energy 112 kJ/mol, Ea = 312 kJ/mol
→ C=CCC(O)(CSO)OC: reaction energy 47 kJ/mol, Ea = 323 kJ/mol
→ [CH2-][S+]1CC(O)(O)CCCO1: reaction energy 104 kJ/mol, Ea = 332 kJ/mol
→ C[S+]1[CH-]C(O)(O)CCCO1: reaction energy 105 kJ/mol, Ea = 347 kJ/mol

Start: COC(N)(Br)CO
→ COC(=[NH2+])CO.[Br-]: reaction energy 9 kJ/mol, Ea = 68 kJ/mol  (dissociation)
→ CO[C@@H](N)[C@@H](O)Br: reaction energy 11 kJ/mol, Ea = 230 kJ/mol
→ CO.N=C(Br)CO: reaction energy 81 kJ/mol, Ea = 263 kJ/mol  (loss of methanol)
→ C[NH2+]C([O-])(Br)CO: reaction energy 24 kJ/mol, Ea = 277 kJ/mol  ([1,3] shift of a group)
→ CO.N/C(Br)=C/O: reaction energy 113 kJ/mol, Ea = 322 kJ/mol  (loss of methanol)
→ C=O.COC(N)Br: reaction energy 102 kJ/mol, Ea = 432 kJ/mol  (loss of formaldehyde)

Start: CS(=O)(=O)CC(O)(O)CO
→ C=S(C)(=O)O.O=C(O)CO: reaction energy 212 kJ/mol, Ea = 201 kJ/mol
→ CS(=O)(=O)CC(=O)CO.O: reaction energy 58 kJ/mol, Ea = 228 kJ/mol  (loss of water)
→ C=S(=O)(O)CC(O)(O)CO: reaction energy 200 kJ/mol, Ea = 278 kJ/mol  ([1,3] hydrogen shift)
→ CS(=O)(O)=CC(O)(O)CO: reaction energy 193 kJ/mol, Ea = 305 kJ/mol  ([1,3] hydrogen shift)
→ CS(=O)(=O)C/C(O)=C\O.O: reaction energy 98 kJ/mol, Ea = 334 kJ/mol  (loss of water)

Start: CC(=O)CCC(O)(O)C(C)=O
→ CC(=O)[C@@]1(O)CC[C@](C)(O)O1: reaction energy -11 kJ/mol, Ea = 180 kJ/mol
→ CC(=O)CCC(=O)C(C)=O.O: reaction energy 49 kJ/mol, Ea = 190 kJ/mol  (loss of water)
→ CC(=O)C/C=C(\O)C(C)=O.O: reaction energy 60 kJ/mol, Ea = 296 kJ/mol  (loss of water)
→ C=C(O)CCC(O)(O)C(C)=O: reaction energy 57 kJ/mol, Ea = 299 kJ/mol  ([1,3] hydrogen shift)
→ C=C(O)C(O)(O)CCC(C)=O: reaction energy 47 kJ/mol, Ea = 312 kJ/mol  ([1,3] hydrogen shift)
→ CC(=O)CCC(=O)O.CC=O: reaction energy 22 kJ/mol, Ea = 329 kJ/mol  (loss of acetaldehyde)
→ CC(=O)C(=O)O.CCC(C)=O: reaction energy 25 kJ/mol, Ea = 333 kJ/mol